Lowest calculated barriers found (gas phase, no zero-point energy; reactants and products apart)

reaction, barrier, reaction energy (kcal/mol)
O=C(S)C1COC1>>OC(=S)C1COC1,31.4 ± 0.5,+1.7 ± 0.5
O=C(S)C1COC1>>C=CC(=O)S.C=O,49.3 ± 0.5,+7.7 ± 0.5
O=C(S)C1COC1>>O=C=C1COC1.S,67.5 ± 0.5,+36.6 ± 0.5
O=C(S)C1COC1>>C1COC1.O=C=S,72.3 ± 0.5,-6.2 ± 0.5
O=C(S)C1COC1>>OC(S)=C1COC1,72.6 ± 0.5,+18.6 ± 0.5
O=C(S)C1COC1>>C=O.SC1=CCO1,73.8 ± 0.5,+41.8 ± 0.5
C#CC1CCC1.OC1OCNP1>>C=C(C1CCC1)P1NCOC1O,36.3 ± 0.8,-37.8 ± 0.8
C#CC1CCC1.OC1OCNP1>>C=C(C1CCC1)C1(O)OCNP1,71.3 ± 2.2,-37.2 ± 0.8